Isomers, calculated energies in kcal/mol (gas phase, electronic energies; best shapes found)

CC1COP1C  0.0
C/P=C(\C)CO  12.9 ± 0.4
C=PC(C)CO  17.7 ± 0.4

CC/C=C/N=C\Cc1ccccc1  0.0
C/C=C/C/N=C\Cc1ccccc1  3.1 ± 0.9
C(/Cc1ccccc1)=N/CC1CC1  11.3 ± 0.9
C1=C[C@@H]2[C@H](C=C1)[C@@H]2/C=N\CC1CC1  46.5 ± 0.9